Calculated barriers (electronic energies, gas phase; relative to separate molecules; ±0.03 eV)

reaction, barrier (eV)
BO.N#CC1CCC1>>OB/N=C/C1CCC1  0.87
BO.N#CC1CCC1>>N=C(BO)C1CCC1  1.79
BO.N#CC1CCC1>>BOC(=N)C1CCC1  2.18
BO.N#CC1CCC1>>N#CC1CCCB1O.[H][H]  2.57
C[C@H]([C@@H](S)CC=O)C(C)(C)Br>>C=CO.CC(C=S)C(C)(C)Br  1.62
C[C@H]([C@@H](S)CC=O)C(C)(C)Br>>C[C@H]([C@@H]1C[C@H](O)S1)C(C)(C)Br  1.92
C[C@H]([C@@H](S)CC=O)C(C)(C)Br>>Br.C=C(C)[C@H](C)[C@@H](S)CC=O  2.00
C[C@H]([C@@H](S)CC=O)C(C)(C)Br>>C/C(=C\S)C(C)(C)Br.C=CO  2.52
C[C@H]([C@@H](S)CC=O)C(C)(C)Br>>CC(/C=C\C=O)C(C)(C)Br.S  2.92
C[C@H]([C@@H](S)CC=O)C(C)(C)Br>>C[C@H]([C@@H](S)/C=C/O)C(C)(C)Br  3.13
C[C@H]([C@@H](S)CC=O)C(C)(C)Br>>C[C@H](SC=O)[C@@H](C)C(C)(C)Br  3.68